Lowest calculated barriers found (gas phase, no zero-point energy; relative to separate molecules; products apart, ions in contact; closed-shell steps only)

Reactant: C/C(CN)=C(/Cl)CO
Product: C=C(Cl)C(=C)CN.O
Barrier: 66.8 ± 0.6 kcal/mol
Reaction energy: 10.8 ± 0.6 kcal/mol

Reactant: C/C(CN)=C(/Cl)CO
Product: C=C(Cl)C(C)(O)CN
Barrier: 69.1 ± 0.6 kcal/mol
Reaction energy: -4.0 ± 0.6 kcal/mol

Reactant: C/C(CN)=C(/Cl)CO
Product: C[C@]1([C@@H](Cl)CO)CN1
Barrier: 70.2 ± 0.6 kcal/mol
Reaction energy: 6.6 ± 0.6 kcal/mol

Reactant: C/C(CN)=C(/Cl)CO
Product: C[C@H](CN)[C@]1(Cl)CO1
Barrier: 75.0 ± 0.6 kcal/mol
Reaction energy: 8.9 ± 0.6 kcal/mol

Reactant: C/C(CN)=C(/Cl)CO
Product: C=C(Cl)/C(C)=C/N.O
Barrier: 77.1 ± 0.6 kcal/mol
Reaction energy: 2.1 ± 0.6 kcal/mol

Reactant: C/C(CN)=C(/Cl)CO
Product: C/C(=C/Cl)CN.C=O
Barrier: 85.6 ± 0.6 kcal/mol
Reaction energy: 19.7 ± 0.6 kcal/mol

---

Reactant: CC[C@H]1[C@@H](C)P[C@@H]1O
Product: CC[C@H](C=O)[C@@H](C)P
Barrier: 52.8 ± 2.1 kcal/mol
Reaction energy: -3.4 ± 0.6 kcal/mol

Reactant: CC[C@H]1[C@@H](C)P[C@@H]1O
Product: CC[C@@H]1C=P[C@@H]1C.O
Barrier: 58.2 ± 0.6 kcal/mol
Reaction energy: 11.3 ± 0.6 kcal/mol

Reactant: CC[C@H]1[C@@H](C)P[C@@H]1O
Product: CCCC(C)PC=O
Barrier: 83.2 ± 0.6 kcal/mol
Reaction energy: -4.7 ± 0.6 kcal/mol

Reactant: CC[C@H]1[C@@H](C)P[C@@H]1O
Product: C.CC[C@H]1C=P[C@@H]1O
Barrier: 90.2 ± 2.1 kcal/mol
Reaction energy: 20.7 ± 0.6 kcal/mol

---

Reactant: CC(C)=[SH+]
Product: CC1C[SH+]1
Barrier: 51.1 ± 0.3 kcal/mol
Reaction energy: 6.1 ± 0.3 kcal/mol

Reactant: CC(C)=[SH+]
Product: C=C(C)[SH2+]
Barrier: 54.1 ± 0.3 kcal/mol
Reaction energy: 19.9 ± 0.3 kcal/mol

Reactant: CC(C)=[SH+]
Product: C.CC#[S+]
Barrier: 71.7 ± 0.3 kcal/mol
Reaction energy: 21.7 ± 0.3 kcal/mol

---

Reactant: CN1CN1N.S=C=NC1=CC1
Product: CN1[C@H]([C@H]2C/C2=N/C=S)N1N
Barrier: 75.6 ± 0.8 kcal/mol
Reaction energy: -20.2 ± 0.8 kcal/mol